Lowest calculated barriers found (gas phase, no zero-point energy; products apart)

reactant: C=CC(=C)C(C)ONC
product: C=C/C(=C/C)C[NH+](C)[O-]
barrier: 36.7 ± 0.7 kcal/mol
reaction energy: 11.7 ± 0.6 kcal/mol

reactant: C=CC(=C)C(C)ONC
product: C=C1[C@@H](C)N(C)O[C@@H]1C
barrier: 53.0 ± 0.7 kcal/mol
reaction energy: -15.9 ± 0.6 kcal/mol

reactant: C=CC(=C)C(C)ONC
product: C=C1CCN(C)OC1C
barrier: 55.2 ± 0.7 kcal/mol
reaction energy: -16.9 ± 0.6 kcal/mol

reactant: C=CC(=C)C(C)ONC
product: C=CC(=C)C(C)O.C=N
barrier: 62.3 ± 0.6 kcal/mol
reaction energy: -16.4 ± 0.6 kcal/mol

reactant: C=CC(=C)C(C)ONC
product: C=C[C@@]1(C)CNO[C@H]1C
barrier: 64.9 ± 2.1 kcal/mol
reaction energy: -15.2 ± 0.6 kcal/mol